CS(=O)(=O)CC(=O)Cl with 11 partners: lowest computed barriers found (gas phase, no zero-point energy; relative to separate molecules; products apart, ions in contact; closed-shell steps only; machine-learned potential, ±0.03 eV)

| partner | products | barrier (eV) | reaction energy (eV) |
|---|---|---|---|
| diazomethane | CS(=O)(=O)CC1(Cl)N=NCO1 | 1.00 | -0.67 |
| ethanol | CCOC(O)(Cl)CS(C)(=O)=O | 1.69 | -0.49 |
| silane | CS(=O)(=O)CC=O.[SiH3]Cl | 1.68 | -1.20 |
| phosphaethene | CPOS(C)(=O)=CC(=O)Cl | 1.35 | -0.30 |
| acetic acid | CC(=O)OC(O)(Cl)CS(C)(=O)=O | 0.65 | -0.22 |
| 1-methoxybutadiene | COC=C=CCC(O)(Cl)CS(C)(=O)=O | 1.77 | 0.19 |
| 1,3-butadiene | C=CC1C[O+]=S(C)(=O)CC1=O.[Cl-] | 2.39 | 1.23 |
| N,N-dimethylvinylamine | C=S(=O)([O-])CC(=O)Cl.CC=[N+](C)C | 1.20 | 1.01 |
| methanethiol | CSC(=O)CS(C)(=O)=O.Cl | 1.17 | -0.48 |
| boron trifluoride | CS(=O)(=O)CC(F)(Cl)OB(F)F | 1.27 | 0.27 |
| hydrogen fluoride | CS(=O)(=O)CC(=O)F.Cl | 1.49 | -0.14 |